Easiest reactions found, calculated (gas phase, no zero-point energy; reactants and products apart; closed-shell steps only)

reaction, reaction energy, barrier (kJ/mol)
CC(=O)/C=C(/[O-])CCO>>C/C([O-])=C\C(O)=C\CO,117 ± 2,248 ± 2
CC(=O)/C=C(/[O-])CCO>>CC(=O)CC(=O)C[CH-]O,260 ± 2,274 ± 2
CC(=O)/C=C(/[O-])CCO>>C=C([O-])CC(=O)CCO,57 ± 2,287 ± 2
CC(=O)/C=C(/[O-])CCO>>CC(O)=C=C([O-])CCO,170 ± 2,288 ± 2
CC(=O)/C=C(/[O-])CCO>>CC(=O)C/C([O-])=C/CO,66 ± 2,297 ± 2
CC(=O)/C=C(/[O-])CCO>>CC([O-])=C=C(O)CCO,173 ± 2,306 ± 2
N/N=C(\N)O.PC1C=C1Cl>>NC(=O)N(N)[C@@]1(Cl)C[C@H]1P,-269 ± 3,49 ± 3
N/N=C(\N)O.PC1C=C1Cl>>N=N[C@@](N)(O)[C@H]1[C@@H](P)[C@@H]1Cl,-140 ± 3,111 ± 3
CC1=C[C@@H]2CO[C@@]1(C)[C@@]2(C)Br>>C=O.CC1=C(C)C(C)(Br)C=C1,74 ± 3,153 ± 3
CC1=C[C@@H]2CO[C@@]1(C)[C@@]2(C)Br>>CC1=C(C)[C@@](C)(Br)[C@@H](C=O)C1,-53 ± 3,247 ± 3
CC1=C[C@@H]2CO[C@@]1(C)[C@@]2(C)Br>>C=C1C(C)=C[C@H](CO)[C@]1(C)Br,-6 ± 3,268 ± 3
CC1=C[C@@H]2CO[C@@]1(C)[C@@]2(C)Br>>C=C(Br)[C@]1(C)OCC=C[C@H]1C,55 ± 3,325 ± 4